Loss of formaldehyde, calculated barrier and reaction energy (gas phase, electronic energies; products apart; closed-shell steps only)

(barrier, reaction energy; kcal/mol)
CCCC(=C=NOC)N=O → C=O.CCCC(C#N)N=O: 22 ± 2, -41 ± 1
COC(C)C(=S)Cl → C/C=C(/S)Cl.C=O: 45 ± 1, 16 ± 1
CC#CCOCBr → C=O.CC#CCBr: 66 ± 1, 13 ± 1
C/N=N/C(C)(C)CO → C=O.CNN=C(C)C: 35 ± 1, 21 ± 1
CC(C)(CO)C(=S)CO → C=O.CC(C)(C=S)CO: 98 ± 1, 22 ± 1
O=CP1CC=CC1 → C1=CCP=C1.C=O: 63 ± 1, 24 ± 1
C#C[C@](C)(N)C[C@@H](Br)CO → C#CC(C)(N)CCBr.C=O: 101 ± 1, 21 ± 1
COC(=C=C=S)C(C)CO → C=O.CC(C#CC=S)CO: 60 ± 1, 25 ± 1